Calculated reaction path (gas phase, no zero-point energy; from a machine-learned potential, ±0.6 kcal/mol)

CC(C)(CCl)OCN → CCC(C)(Cl)OCN

Start (Å)
C -1.631 -0.082 -0.313
C -0.152 -0.355 -0.555
C 0.205 -1.786 -0.158
C 0.205 -0.201 -2.026
Cl -0.263 1.377 -2.710
O 0.703 0.567 0.110
C 0.457 0.787 1.480
N 1.534 1.622 1.948
H -2.227 -0.684 -0.999
H -1.918 -0.354 0.702
H -1.865 0.965 -0.484
H 1.260 -1.978 -0.349
H -0.394 -2.500 -0.722
H 0.009 -1.955 0.900
H -0.295 -0.961 -2.618
H 1.282 -0.285 -2.146
H 0.486 -0.150 2.046
H -0.535 1.235 1.600
H 1.507 1.693 2.956
H 1.439 2.555 1.571

Saddle point (Å), 62.3 kcal/mol above the start
C -1.628 -0.154 -0.184
C -0.175 -0.139 -0.519
C 0.469 -1.990 -0.518
C 0.246 -0.545 -1.781
Cl -0.494 1.577 -2.883
O 0.700 0.540 0.200
C 0.295 1.051 1.506
N 1.403 1.719 2.059
H -2.138 -0.889 -0.799
H -1.825 -0.355 0.866
H -2.007 0.830 -0.463
H 1.548 -2.053 -0.562
H -0.043 -2.769 -1.070
H 0.143 -2.002 0.520
H -0.459 -0.980 -2.462
H 1.252 -0.338 -2.096
H 0.003 0.203 2.125
H -0.560 1.701 1.334
H 1.704 1.387 2.955
H 1.373 2.721 2.006

Product (Å), -6.0 kcal/mol from the start
C -1.655 -0.269 0.166
C -0.412 0.106 -0.621
C 0.522 -2.247 -0.734
C 0.106 -1.007 -1.515
Cl -0.910 1.486 -1.749
O 0.648 0.513 0.164
C 0.377 1.502 1.156
N 1.636 1.908 1.696
H -2.387 -0.719 -0.499
H -1.385 -0.988 0.940
H -2.106 0.603 0.632
H 1.268 -1.997 0.017
H 0.951 -2.985 -1.410
H -0.327 -2.713 -0.236
H -0.672 -1.250 -2.238
H 0.955 -0.606 -2.065
H -0.227 1.066 1.954
H -0.187 2.307 0.677
H 1.583 2.100 2.681
H 2.029 2.703 1.218

Changing bonds at start, saddle and product (Å; atoms numbered as listed): C2-C3 1.53, 1.96, 2.53; C4-Cl5 1.78, 2.50, 2.70; C2-Cl5 2.77, 2.94, 1.85; C3-C4 2.45, 1.93, 1.52


CCCC(=O)OC(C)=N → CC#N.CCCC(=O)O

Start (Å)
C 2.223 -0.151 -1.955
C 1.846 -1.340 -1.083
C 1.103 -0.921 0.177
C -0.286 -0.415 -0.107
O -0.898 -0.602 -1.123
O -0.759 0.266 0.973
C -2.058 0.806 1.035
C -2.211 1.488 2.351
N -2.961 0.747 0.163
H 2.764 -0.472 -2.844
H 1.334 0.387 -2.284
H 2.861 0.546 -1.409
H 2.744 -1.883 -0.789
H 1.222 -2.030 -1.649
H 1.644 -0.149 0.725
H 0.986 -1.762 0.865
H -1.465 2.275 2.451
H -3.206 1.910 2.417
H -2.052 0.778 3.161
H -2.652 0.242 -0.660

Saddle point (Å), 22.8 kcal/mol above the start
C 2.151 -0.126 -1.965
C 1.806 -1.350 -1.128
C 1.204 -0.984 0.221
C -0.170 -0.367 0.139
O -0.877 -0.580 -0.887
O -0.554 0.317 1.140
C -2.313 0.918 0.992
C -2.411 1.585 2.294
N -2.827 0.613 -0.037
H 2.595 -0.415 -2.917
H 1.260 0.462 -2.179
H 2.864 0.513 -1.443
H 2.705 -1.942 -0.953
H 1.106 -1.985 -1.670
H 1.841 -0.294 0.773
H 1.092 -1.872 0.847
H -1.654 2.361 2.363
H -3.404 2.016 2.388
H -2.237 0.862 3.086
H -1.999 -0.009 -0.646

Product (Å), -7.1 kcal/mol from the start
C 2.239 0.095 -1.562
C 1.971 -1.328 -1.094
C 1.326 -1.371 0.290
C 0.004 -0.656 0.334
O -0.865 -1.153 -0.555
O -0.258 0.262 1.079
C -3.069 1.117 0.735
C -2.677 2.007 1.817
N -3.355 0.400 -0.125
H 2.730 0.105 -2.534
H 1.311 0.660 -1.656
H 2.879 0.622 -0.855
H 2.907 -1.885 -1.050
H 1.326 -1.842 -1.806
H 1.968 -0.903 1.033
H 1.150 -2.406 0.587
H -1.809 2.581 1.505
H -3.497 2.673 2.069
H -2.401 1.411 2.682
H -1.705 -0.665 -0.478

Changing bonds at start, saddle and product (Å; atoms numbered as listed): O6-C7 1.41, 1.86, 2.96; N9-H20 1.01, 1.20, 2.00; O5-H20 2.00, 1.28, 0.97


FCC1=CC1.[CH2-]C#N → CC#N.F[CH-]C1=CC1 (hydrogen transfer between molecules)

Start (Å)
C -1.524 0.105 -0.509
C -0.362 0.021 -1.066
C -1.466 0.538 -1.952
C 1.086 -0.196 -0.950
F 1.579 -0.756 -2.140
H -2.109 0.067 0.389
H -1.865 -0.112 -2.727
H -1.507 1.598 -2.200
H 1.596 0.749 -0.774
H 1.300 -0.870 -0.121
C 0.413 -0.665 2.497
C 0.906 0.573 2.101
N 1.354 1.580 1.680
H 0.869 -1.119 3.368
H -0.654 -0.823 2.383

Saddle point (Å), 14.0 kcal/mol above the start
C -2.068 -1.066 -0.313
C -0.801 -1.013 -0.665
C -1.772 -0.260 -1.542
C 0.588 -1.069 -0.368
F 1.397 -0.971 -1.525
H -2.787 -1.233 0.466
H -2.002 -0.661 -2.528
H -1.760 0.830 -1.507
H 0.892 0.034 0.509
H 0.895 -1.968 0.169
C 1.147 0.994 1.507
C 1.719 2.211 1.024
N 2.186 3.177 0.565
H 1.811 0.510 2.223
H 0.173 1.178 1.963

Product (Å), -0.3 kcal/mol from the start
C -1.448 -1.372 0.139
C -0.234 -1.419 -0.560
C -1.355 -0.717 -1.234
C 1.085 -1.597 -0.677
F 1.720 -1.442 -1.913
H -1.579 -0.799 1.051
H -1.875 -1.179 -2.069
H -1.207 0.361 -1.377
H 0.710 0.661 0.450
H 1.743 -2.080 0.030
C 0.199 1.413 1.056
C 0.988 2.633 1.171
N 1.607 3.604 1.279
H 0.023 0.999 2.044
H -0.759 1.627 0.589

Bond lengths, start to saddle to product (Å; atoms in order): C4-H9 1.09, 1.44, 2.55; H9-C11 3.76, 1.41, 1.09